Calculated reactions (electronic energies, gas phase; closed-shell steps only; from a machine-learned potential, ±3 kJ/mol)

C[C@@H]1CCSC(=O)[C@@H]1N
- C=CCCS/C(O)=C/N: barrier 249 kJ/mol
- C[C@@H]1CCS[C@]2(O)N[C@H]12: barrier 267 kJ/mol
- CC(CCS)C(N)=C=O: barrier 283 kJ/mol
- C[C@H](CC=S)[C@@H](N)C=O: barrier 293 kJ/mol
- C=C[C@@H](C)[C@@H](N)C(O)=S: barrier 304 kJ/mol
- C[C@H](CCS)[C@H]1NC1=O: barrier 306 kJ/mol
- C=C[C@@H](C)[C@@H](N)C(=O)S: barrier 311 kJ/mol
- CC1CCSC(O)=C1N: barrier 314 kJ/mol  ([1,3] hydrogen shift)